Easiest reactions found, calculated (gas phase, electronic energies; products apart; closed-shell steps only; machine-learned potential)

From C#CCC(=O)CC1CC1
  c1coc(CC2CC2)c1   energy change -30.1 ± 0.4 kcal/mol, activation energy 59.4 ± 0.4 kcal/mol
  C1=COC(CC2CC2)C=1   energy change 41.0 ± 0.4 kcal/mol, activation energy 65.8 ± 0.4 kcal/mol
  C#C/C=C(\O)CC1CC1   energy change 2.1 ± 0.4 kcal/mol, activation energy 67.3 ± 0.4 kcal/mol  ([1,3] hydrogen shift)
  O=C(CC1CC1)C1C=C1   energy change 17.6 ± 0.4 kcal/mol, activation energy 71.3 ± 0.4 kcal/mol
  C#CC=C=O.CC1CC1   energy change 26.7 ± 0.4 kcal/mol, activation energy 85.4 ± 0.4 kcal/mol
From COP(=O)(OC)OCC(=O)CSC
  C=C(O)COP(=O)(OC)OC.C=S   energy change 37.1 ± 0.9 kcal/mol, activation energy 48.5 ± 0.9 kcal/mol
  COP12(OC)OCC(SC)(CO1)O2   energy change 25.2 ± 0.9 kcal/mol, activation energy 52.4 ± 0.9 kcal/mol
  COP(=O)(OC)O/C=C(\O)CSC   energy change 7.2 ± 0.9 kcal/mol, activation energy 64.6 ± 0.9 kcal/mol
  COP(=O)(OC)O/C=C(/O)CSC   energy change 13.2 ± 0.9 kcal/mol, activation energy 69.7 ± 0.9 kcal/mol  ([1,3] hydrogen shift)
  C.C[S+]1COP(=O)([O-])OCC(=O)C1   energy change 27.3 ± 0.9 kcal/mol, activation energy 88.2 ± 0.9 kcal/mol  (loss of methane)
  COP(=O)(OC)OC.CSC=C=O   energy change 28.3 ± 0.9 kcal/mol, activation energy 97.0 ± 0.9 kcal/mol
  C=O.CO[PH](=O)OCC(=O)CSC   energy change 44.6 ± 0.9 kcal/mol, activation energy 108.0 ± 0.9 kcal/mol  (loss of formaldehyde)
From COOCC(=O)CNC(C)=O
  COOC/C(O)=C/NC(C)=O   energy change 5.0 ± 0.8 kcal/mol, activation energy 35.4 ± 0.8 kcal/mol
  COOCC1(O)CN=C(C)O1   energy change 6.2 ± 0.8 kcal/mol, activation energy 47.6 ± 0.8 kcal/mol
  COO/C=C1/CNC(C)(O)O1   energy change 20.8 ± 0.8 kcal/mol, activation energy 48.5 ± 0.8 kcal/mol
  COO/C=C(/O)CNC(C)=O   energy change 5.6 ± 0.8 kcal/mol, activation energy 66.9 ± 0.8 kcal/mol  ([1,3] hydrogen shift)
  CC(=O)NCC(=O)COCO   energy change -62.7 ± 0.8 kcal/mol, activation energy 69.2 ± 0.8 kcal/mol
  C.COOCC(=O)CN=C=O   energy change 17.1 ± 0.8 kcal/mol, activation energy 89.4 ± 0.8 kcal/mol  (loss of methane)
From CCCC(=O)CBr
  C=C.C=C(O)CBr   energy change 36.0 ± 0.5 kcal/mol, activation energy 63.2 ± 0.5 kcal/mol  (loss of ethylene)
  CCC/C(O)=C\Br   energy change 11.3 ± 0.5 kcal/mol, activation energy 65.5 ± 0.5 kcal/mol  ([1,3] hydrogen shift)
  CC/C=C(\O)CBr   energy change 8.3 ± 0.5 kcal/mol, activation energy 74.6 ± 0.5 kcal/mol  ([1,3] hydrogen shift)
  C=CC.O=CCBr   energy change 30.5 ± 0.5 kcal/mol, activation energy 78.6 ± 0.5 kcal/mol  (loss of propene)
  CBr.CCC=C=O   energy change 27.5 ± 0.5 kcal/mol, activation energy 87.4 ± 0.5 kcal/mol  (loss of bromomethane)
  CC[C@@H]1O[C@@H]1CBr   energy change 23.1 ± 0.5 kcal/mol, activation energy 88.1 ± 2.1 kcal/mol
  CCC.O=C=CBr   energy change 34.3 ± 0.5 kcal/mol, activation energy 93.5 ± 0.5 kcal/mol
From C=C(C)CC(=O)CB(O)O
  C=C(C)C/C(O)=C/B(O)O   energy change 6.3 ± 0.7 kcal/mol, activation energy 66.3 ± 0.7 kcal/mol  ([1,3] hydrogen shift)
  C=C(C)/C=C(\O)CB(O)O   energy change 12.3 ± 0.7 kcal/mol, activation energy 71.4 ± 0.7 kcal/mol  ([1,3] hydrogen shift)
  CC1COB(O)CC(=O)C1   energy change -2.2 ± 0.7 kcal/mol, activation energy 77.3 ± 0.7 kcal/mol
From O=CCC(=O)Cc1ccc(C(F)(F)F)cc1
  O=C1CC2=C[C@@H]3C(C(F)(F)F)=C[C@H]2O[C@@H]3C1   energy change 48.0 ± 1.1 kcal/mol, activation energy 61.3 ± 1.1 kcal/mol
  O=CC/C(O)=C\c1ccc(C(F)(F)F)cc1   energy change 7.9 ± 1.1 kcal/mol, activation energy 64.8 ± 1.1 kcal/mol
  C=C=O.O=CCc1ccc(C(F)(F)F)cc1   energy change 26.8 ± 1.1 kcal/mol, activation energy 71.0 ± 1.1 kcal/mol  (loss of ketene)